Calculated reaction energies (electronic energies, gas phase; products apart; from a machine-learned potential, ±0.6 kcal/mol)

**N[C@@H]1CO[C@]12CO2**
1. N[C@@H]1CO[C@H]1C=O; reaction energy -14.5 kcal/mol
2. NC1COCC1=O; reaction energy -36.4 kcal/mol
3. C=CN.O=C1CO1; reaction energy 1.2 kcal/mol  (retro-[2+2] cycloaddition)
4. NC1=C(CO)OC1; reaction energy -2.0 kcal/mol
5. COC1(C=N)CO1; reaction energy -2.7 kcal/mol

---

**CC1=C=NC(C)(C)CCC1**
1. CC1(C)CCCC1(C)C#N; reaction energy -40.1 kcal/mol  ([1,3] shift of a group)
2. [C-]#[N+]C(C)(C)CC/C=C\C; reaction energy -3.0 kcal/mol

---

**C#CN(CN)C(=C)C**
1. C=C=NC(=C)C.C=N; reaction energy 6.5 kcal/mol
2. CC1=[N+](CN)[C-]=CC1; reaction energy 6.4 kcal/mol  (ring closure (ring of 5))
3. C#CNC(=C)C.C=N; reaction energy 19.9 kcal/mol
4. C=C1CC[C]N1CN; reaction energy -6.8 kcal/mol
5. C#CC.C=C=NCN; reaction energy 20.9 kcal/mol

---

**C[C@@H]1C2=C=C=C(F)[C@H](Br)[C@@]21F**
1. CC1C(F)=C1C#C/C(F)=C/Br; reaction energy -24.0 kcal/mol  (ring opening)
2. C=C[C@]1(F)C#CC=C(F)[C@@H]1Br; reaction energy -31.7 kcal/mol
3. C[C@@H]1C2=C1[C@@H](Br)C(F)(F)C#C2; reaction energy 4.6 kcal/mol  ([1,5] shift of a group)
4. CC1C2=C=C=C(F)C(Br)=C21.F; reaction energy -1.6 kcal/mol  (loss of hydrogen fluoride)